Addition: 15 computed examples (gas phase, no zero-point energy; relative to separate molecules; closed-shell steps only)

barrier in eV
C1=CCC=C1.CCCCl | ClCCCC1C=CCC1 | 2.60 ± 0.03
C=CN(C)C.OCCl | C[NH+](C)[CH-]CC(O)Cl | 2.99 ± 0.02
C=C/C=C\OC.OB(O)CCl | COC/C=C\CC(Cl)B(O)O | 2.40 ± 0.09
C=CCCCl.C=CO | O=CCCCCCCl | 1.24 ± 0.02
C=[N+](C)[O-].COCCCl | COC(CCl)CN(C)O | 1.99 ± 0.03
C1=CCC=C1.NCCCl | NC[C@H](Cl)[C@@H]1C=CCC1 | 2.26 ± 0.03
C=CO.ClCc1ccncc1 | C=COC1(CCl)C=CN=CC1 | 2.64 ± 0.03
Br.Nc1ccc(CCl)cc1 | NC1=CC=C(CCl)C(Br)C1 | 1.26 ± 0.03
C#CCC(=N)O.CC(=N)C#CF | CC(=N)/C(C=C=CC(=N)O)=C\F | 1.45 ± 0.04
COC(N)C#N.OCPNCS | CO[C@H](N)C(=N)[C@@H](O)PNCS | 3.71 ± 0.09
FC(F)(F)OCCl.O=[N+]([O-])O | ON(O)OC(Cl)OC(F)(F)F | 2.76 ± 0.09
ClP[C@@]12C[C@@H]1C2.NC#CCON | NOC/C(=[C-]/[NH3+])[C@@]12C[C@]1(PCl)C2 | 2.44 ± 0.04
C=COC.ClCc1ccco1 | C=C(OC)C1(CCl)C=CCO1 | 2.42 ± 0.03
C=CC(=C)OC.OCCl | C=CC(COCCl)OC | 2.98 ± 0.03
C=C/C=C/OC.N#Cc1ccc(CCl)cc1 | C/C=C\[C@H](OC)[C@@H](Cl)c1ccc(C#N)cc1 | 1.99 ± 0.10